Lowest calculated barriers found (gas phase, no zero-point energy; products apart; ±0.02 eV)

CC(=O)[C@H](F)[C@H](O)Cl

| product | barrier (eV) | reaction energy (eV) | kind |
|---|---|---|---|
| C/C(O)=C\F.O=CCl | 1.77 | +1.14 |  |
| CC(=O)/C(F)=C\O.Cl | 1.86 | +0.48 | loss of hydrogen chloride |
| CC(=O)C(F)C=O.Cl | 1.89 | +0.63 | loss of hydrogen chloride |
| C/C(O)=C(\F)C(O)Cl | 2.86 | +0.49 |  |
| CC(=O)/C=C(\O)Cl.F | 3.12 | -0.07 | loss of hydrogen fluoride |
| C=C(O)[C@H](F)[C@H](O)Cl | 3.16 | +0.50 | [1,3] hydrogen shift |

C=CN(C)C(N)C=O

| product | barrier (eV) | reaction energy (eV) | kind |
|---|---|---|---|
| C/C=[N+](C)\C(N)=C\[O-] | 1.74 | +0.67 | [1,4] hydrogen shift |
| C/N=C/CO/C=C/N | 2.02 | +0.60 | [3,3] sigmatropic shift |
| C/C=N\C.N=CC=O | 2.04 | +0.76 |  |
| C/N=C\CO/C=C\N | 2.10 | +0.63 | [3,3] sigmatropic shift |
| C=CNC.N=CC=O | 2.67 | +0.80 |  |
| C=C=NC.N/C=C\O | 2.89 | +1.27 |  |